Loss of hydrogen chloride, calculated reaction energy and barrier (electronic energies, gas phase; products apart; closed-shell steps only; from a machine-learned potential, ±3 kJ/mol)

(reaction energy, barrier; kJ/mol)
NC1(Cl)CCN1 → Cl.N=C1CCN1: +37, 31
CCN1OC(O)(Cl)C[SiH2]1 → CCN1OC(=O)C[SiH2]1.Cl: -4, 69
C=C=CC(N)(Cl)/C(F)=C(/C)Cl → C=C=C=C(N)/C(F)=C(/C)Cl.Cl: +76, 114
N[C@H](Cl)O[C@@H](CO)C(=O)Cl → Cl.N[C@H](Cl)O[C@H]1COC1=O: +52, 145
CC(C)(Cl)C1(N)CC1 → CC1(C)CCC1=N.Cl: +42, 170
O[C@H](Cl)[C@H]1N=C(Br)C[C@@H]1Cl → Cl.O=C[C@H]1N=C(Br)C[C@@H]1Cl: +59, 171
C/N=C(Cl)/C(=N\C)NC → C=NC(=C=NC)NC.Cl: +172, 245
N[C@H](O)[C@@]1(Cl)CNSC1 → Cl.NC(O)C1=CSNC1: +90, 251
O[C@H](Cl)[C@H]1N=C(Br)C[C@@H]1Cl → Cl.OC(Cl)C1=CCC(Br)=N1: +69, 260
C=C=CC(N)(Cl)/C(F)=C(/C)Cl → C=C=CC(N)(Cl)C(F)=C=C.Cl: +132, 358